Loss of hydrogen, calculated (gas phase, no zero-point energy; products apart; closed-shell steps only; machine-learned potential, ±0.5 kcal/mol)

reaction energy, barrier in kcal/mol
CCC(S)(Cl)CO → CC[C@]1(Cl)S[C@H]1O.[H][H]: 31, 75
CCSC[C@H]1O[C@]1(C)O → CCSCC(=O)C(C)=O.[H][H]: 8, 55
C=C(NC)C(C)O → C=C(NC)C(C)=O.[H][H]: 18, 92
CPOCC(C)=O → CP1CC(=O)CO1.[H][H]: 12, 89
CCC(O)CC[SiH3] → CCC1CC[SiH2]O1.[H][H]: -11, 41
CS[SiH2]CC(=S)S → CS[SiH]1CC(=S)S1.[H][H]: 6, 51
CC(C)NC[SiH3] → CC1C[SiH2]CN1.[H][H]: 12, 81
O[C@H]1CO[C@@H](F)SN1 → O=C1COC(F)SN1.[H][H]: 20, 88
CCC(CN)CBr → CCC(C=N)CBr.[H][H]: 30, 106
C/C(=C\F)CS → C/C(C=S)=C\F.[H][H]: 29, 86